Lowest calculated barriers found (electronic energies, gas phase; products apart; closed-shell steps only; machine-learned potential)

**CC(C)C(C=N)CS**

| product | reaction energy (kcal/mol) | barrier (kcal/mol) |
|---|---|---|
| C=CC.N/C=C/CS | 25.9 ± 0.6 | 57.7 ± 0.6 |
| C=C(C=N)C(C)C.S | 15.9 ± 0.6 | 71.4 ± 0.6 |
| CC(C)C1CNSC1 | -2.1 ± 0.6 | 75.4 ± 0.6 |
| C=N.CC(C)/C=C/S | 27.5 ± 0.6 | 81.0 ± 2.1 |
| C#N.CC(C)CCS | 9.5 ± 0.6 | 103.9 ± 2.1 |

* * *

**C=CCCOC(=C)OC**

| product | reaction energy (kcal/mol) | barrier (kcal/mol) |
|---|---|---|
| C=CC=C.COC(C)=O | -15.4 ± 0.4 | 39.4 ± 0.4 |
| COC(=O)CCC1CC1 | -29.6 ± 0.4 | 60.5 ± 0.4 |
| C=C(O)OC.C=CC=C | 10.6 ± 0.4 | 65.0 ± 0.4 |

* * *

**C[C@]1(CO)CC[C@@H]1Cl**

| product | reaction energy (kcal/mol) | barrier (kcal/mol) |
|---|---|---|
| C/C(=C\Cl)CO.C=C | 25.8 ± 0.6 | 70.7 ± 2.1 |
| C=C(C)CO.C=CCl | 25.8 ± 0.6 | 75.5 ± 2.1 |
| C/C(=C\CCCl)CO | -0.3 ± 0.6 | 80.2 ± 2.1 |
| C[C@]1(O)CC[C@H](Cl)C1 | -19.2 ± 0.6 | 89.2 ± 0.6 |
| C[C@]1(O)CCC[C@@H]1Cl | -19.1 ± 0.6 | 91.9 ± 0.6 |
| C=O.C[C@@H]1CC[C@@H]1Cl | 22.1 ± 0.6 | 95.3 ± 0.6 |
| C/C(=C/O)CCCCl | -3.7 ± 0.6 | 99.5 ± 0.6 |